Loss of isocyanic acid, calculated barrier and reaction energy (gas phase, no zero-point energy; products apart; closed-shell steps only)

barrier, reaction energy in kJ/mol
- N#COCS → C=S.N=C=O: 110 ± 1, -29 ± 1
- C[C@@H]1C=C(CCl)[C@]1(C)OC=N → CC1=C(CCl)CC1C.N=C=O: 218 ± 3, -34 ± 3
- CB(C)O/N=C\O → CB(C)O.N=C=O: 175 ± 2, -159 ± 2
- O=C=NCCC=S → C=CC=S.N=C=O: 295 ± 2, 51 ± 2
- CC1=C(C(C)(C)N=C=O)C1 → C=C1CC1=C(C)C.N=C=O: 221 ± 3, 65 ± 3
- O=c1[nH][nH]c(=S)o1 → N=C=O.O=C1NS1: 226 ± 2, 100 ± 2